Computed activation energies (gas phase, no zero-point energy; relative to separate molecules; closed-shell steps only; from a machine-learned potential)

From C[C@H](CN=O)[C@]1(O)CN1

| product | barrier (kJ/mol) | kind |
|---|---|---|
| CC1C[NH+]([O-])N2CC12O | 176 ± 9 |  |
| C=CC1(O)CN1.C=NO | 181 ± 3 |  |
| [CH2-]/[NH+]=C(/O)C(C)CN=O | 183 ± 3 | ring opening |
| CC(CN=O)C(=O)CN | 184 ± 3 |  |
| [CH2-]/[NH+]=C(\O)C(C)CN=O | 217 ± 3 | ring opening |
| CC(CN=O)C1=NC1.O | 258 ± 3 | loss of water |
| C[C@H](/C=N/O)[C@]1(O)CN1 | 266 ± 3 | [1,3] hydrogen shift |

From CCO.COC(=O)C1=CC(=O)OC1=O

| product | barrier (kJ/mol) | kind |
|---|---|---|
| CCOC(O)(OC)C1=CC(=O)OC1=O | 158 ± 2 | addition |
| CCOC(=O)OC(=O)/C=C/C(=O)OC | 279 ± 2 |  |

From C=CC1=CC(=O)OC1=O.C=P

| product | barrier (kJ/mol) | kind |
|---|---|---|
| O=C1OC(=O)C2CPCC=C12 | 17 ± 3 | [4+2] cycloaddition |
| C=PC1C(=O)OC(=O)/C1=C/C | 112 ± 9 | addition |
| C=C=C1C(=O)OC(=O)C1PC | 120 ± 3 | addition |
| C=CC1(P=C)CC(=O)OC1=O | 135 ± 3 | addition |
| C=CC1=C2OCPC1C(=O)O2 | 169 ± 3 | [4+2] cycloaddition |
| C=CC12C=C(OPC1)OC2=O | 171 ± 3 | [4+2] cycloaddition |

From CCNC1CP(C)C=C1C

| product | barrier (kJ/mol) | kind |
|---|---|---|
| CCN.Cc1ccp(C)c1 | 260 ± 3 |  |
| C.CCNC1=C(C)C=PC1 | 264 ± 3 | loss of methane |
| C=P(C)=C/C(C)=C\NCC | 272 ± 9 | ring opening |
| CCN[C@]12CP(C)[C@H]1[C@@H]2C | 276 ± 3 |  |
| C=C.CC1=CP(C)CC1N | 302 ± 3 | loss of ethylene |
| C.C=NC1CP(C)C=C1C | 364 ± 9 | loss of methane |
| CCN[C@H]1C=P(C)=C[C@@H]1C | 367 ± 3 | [1,4] hydrogen shift |
| C=PCC(NCC)C(=C)C | 387 ± 9 |  |
| C[C@H]1[C@@H]2[C@H](C)N[C@H]1CP2C | 425 ± 3 |  |

From C=CSC(=S)Br.OC#Cc1ccon1

| product | barrier (kJ/mol) | kind |
|---|---|---|
| C=CSC(S)(Br)C(=C=O)c1ccon1 | 55 ± 4 | addition |
| O=C=C(CCSC(=S)Br)c1ccon1 | 64 ± 4 | addition |
| CC(SC(=S)Br)C(=C=O)c1ccon1 | 65 ± 4 | addition |
| C=CSC([S-])(Br)[n+]1occc1C#CO | 81 ± 4 | addition |

From C=CC(=C)C.O=C1C=C(CCl)C(=O)O1

| product | barrier (kJ/mol) | kind |
|---|---|---|
| CC1=CC[C@]2(CCl)C(=O)OC(=O)[C@@H]2C1 | 67 ± 4 | [4+2] cycloaddition |
| CC1=CCOC2(C=C(CCl)C(=O)O2)C1 | 120 ± 4 | [4+2] cycloaddition |
| C=CC(C)(C)C1C(=O)OC(=O)/C1=C/Cl | 135 ± 4 | addition |
| C=CC(=C)CC1(O)OC(=O)C=C1CCl | 135 ± 4 | addition |

From CN(C)C1=CC(=O)OC1=O.Oc1ccccc1

| product | barrier (kJ/mol) | kind |
|---|---|---|
| CN(C)[C@]12C(=O)OC(=O)[C@H]1[C@@H]1C=C[C@H]2C(O)=C1 | 161 ± 5 | [4+2] cycloaddition |

From C=CC1=C(Cl)NOCC1=O

| product | barrier (kJ/mol) | kind |
|---|---|---|
| O=C1CONC2(Cl)CC=C12 | 204 ± 3 | ring closure (ring of 4) |
| C=CC1=C=NOCC1=O.Cl | 274 ± 3 | loss of hydrogen chloride |
| C=C[C@]12C(=O)CON1[C@H]2Cl | 279 ± 3 |  |
| C/C=C1/C(=O)CON=C1Cl | 332 ± 3 | [1,5] hydrogen shift |
| C=CC1=C(O)CON=C1Cl | 350 ± 3 | [1,5] hydrogen shift |

From C=CO.O=CC1=CC(=O)OC1=O

| product | barrier (kJ/mol) | kind |
|---|---|---|
| O=CC[C@H]1C(=O)OC(=O)[C@@H]1C=O | 85 ± 2 | addition |
| O=CCC1(C=O)CC(=O)OC1=O | 102 ± 2 | addition |
| C=COC(O)C1=CC(=O)OC1=O | 153 ± 2 | addition |
| C[C@H](O)[C@H]1C(=O)OC(=O)C1=C=O | 158 ± 2 | addition |
| C=COC1(O)OC(=O)C=C1C=O | 172 ± 2 | addition |

From F.O=C1C=C(Cl)C(=O)O1

| product | barrier (kJ/mol) | kind |
|---|---|---|
| O=C1C=C(Cl)C(O)(F)O1 | 160 ± 3 | addition |
| O=C1OC(O)(F)C=C1Cl | 162 ± 3 | addition |
| O=C(O)/C=C(/Cl)C(=O)F | 177 ± 3 |  |
| O=C1CC(F)(Cl)C(=O)O1 | 233 ± 3 | addition |
| O=C1OC(=O)[C@H](Cl)[C@H]1F | 254 ± 3 | addition |

From C=N/C=C/C(N)(O)CN

| product | barrier (kJ/mol) | kind |
|---|---|---|
| C=N/C=C/C(=O)CN.N | 186 ± 3 | loss of ammonia |
| C=NC=C=C(N)CN.O | 251 ± 3 | loss of water |
| C=N.C=NC/C=C(/N)O | 252 ± 3 |  |
| NC/N=C/C=C(\O)CN | 403 ± 3 | [1,5] shift of a group |

From BC.NCC1=CC(=O)OC1=O

| product | barrier (kJ/mol) | kind |
|---|---|---|
| CB[C@H]1C(=O)OC(=O)[C@@H]1CN | -1 ± 3 | addition |
| BOC(=O)/C(=C\C(C)=O)CN | 141 ± 3 |  |
| CBOC1=CC(CN)C(=O)O1 | 212 ± 4 | addition |
| CBOC1=C(CN)CC(=O)O1 | 214 ± 4 | addition |